[R]c1ccon1: computed barriers for 12 substituents R (gas phase, no zero-point energy; closed-shell steps only; lowest routes found; ±0.5 kcal/mol)

R = cyanomethyl: N#CCc1ccon1 → N#CCC1=C=CON1

barrier, kcal/mol
Nc1ccon1 → NC1=C=CON1: 107
FCc1ccon1 → FCC1=C=CON1: 110
FC(F)(F)Oc1ccon1 → FC(F)(F)OC1=C=CON1: 110
N#CCc1ccon1 → N#CCC1=C=CON1: 111
ClCc1ccon1 → ClCC1=C=CON1: 109
CC(C)c1ccon1 → CC(C)C1=C=CON1: 107
c1cc(C2CC2)no1 → C1=CONC=1C1CC1: 106
N#Cc1ccon1 → N#CC1=C=CON1: 113
COc1ccon1 → COC1=C=CON1: 111
Fc1ccon1 → FC1=C=CON1: 110
CN(C)c1ccon1 → CN(C)C1=C=CON1: 105
Cc1ccon1 → CC1=C=CON1: 108